Lowest calculated barriers found (electronic energies, gas phase; products apart; closed-shell steps only)

reaction, barrier, reaction energy (kcal/mol)
C/C(=C\Br)NCCN>>C=CN.CC(=N)CBr,57 ± 1,+12 ± 1
C/C(=C\Br)NCCN>>C/C(CBr)=N\CCN,58 ± 1,-4 ± 1
C=N/N=C(/C=N)C(=C)C=N>>C=N/N=C1/CNCC1=C=N,83 ± 1,-3 ± 1
CCC(C)(CCO)C(C)(C)F>>C=C(C)C(C)(CC)CCO.F,58 ± 1,+16 ± 1
CCC(C)(CCO)C(C)(C)F>>C=O.CCC(C)(C)C(C)(C)F,89 ± 2,+16 ± 1
CCC(C)(CCO)C(C)(C)F>>C=C(CCO)C(C)(C)F.CC,113 ± 1,+19 ± 1
C=CC(C)(C=C)C(C)=O>>C=C/C(C)=C/C.C=C=O,65 ± 1,+20 ± 1
C=CC(C)(C=C)C(C)=O>>C#C.C=C/C(C)=C(/C)O,68 ± 1,+44 ± 1
C=CC(C)(C=C)C(C)=O>>C=C=C(C)C=C.CC=O,89 ± 1,+33 ± 1
C=CC(C)(C=C)C(C)=O>>CC(=O)C1(C)C=CCC1,104 ± 1,-21 ± 1